Calculated reactions and barriers (gas phase, electronic energies; reactants and products apart)

O=C1CC(F)=C2N1[CH2:2][S:1]2 → O=C1CC(F)=C([S-:1])[N+]1=[CH2:2] (ring opening): broken S1–C2; barrier 24.6 ± 0.6 kcal/mol   ΔE = 3.4 ± 0.7 kcal/mol

O=[C:1]1[CH2:2]C(F)=C2SC[N:3]21 → O=[CH:1]/[CH:2]=C(/F)C1=[N:3]CS1 (rearrangement): broken C1–N3, C2–H4; formed C1–H4; barrier 57.5 ± 0.9 kcal/mol   ΔE = 8.1 ± 0.6 kcal/mol

FC1=C2N(C(=[O:1])C1)[CH2:3][S:2]2 → FC1=C([S-:2])[N+]2=C(C1)[O:1][CH2:3]2 ([1,5] shift of a group): broken S2–C3; formed O1–C3; barrier 67.5 ± 0.6 kcal/mol   ΔE = 51.6 ± 0.6 kcal/mol

FC1=C2SCN2C(=[O:1])[CH2:2]1 → FC1=C2SCN2C([OH:1])=[CH:2]1 ([1,3] hydrogen shift): broken C2–H3; formed O1–H3; barrier 71.7 ± 0.7 kcal/mol   ΔE = 11.1 ± 0.6 kcal/mol

O=[C:1]1[CH2:2]C(F)=C2SC[N:3]21 → O=[C:1]=[CH:2]/C(F)=C1/SC[NH:3]1 (rearrangement): broken C1–N3, C2–H4; formed N3–H4; barrier 72.5 ± 0.6 kcal/mol   ΔE = 19.1 ± 0.6 kcal/mol


CC1/C(=C\O)[CH2:2][C:1]1=S → C[C@H]1C(C=[OH+])=[CH:2][C@@H:1]1[S-] ([1,2] hydrogen shift): broken C2–H3; formed C1–H3; barrier 47.5 ± 0.6 kcal/mol   ΔE = 44.1 ± 2.1 kcal/mol

CC1/C(=C\O)[CH2:2][C:1]1=S → C[C@H]1C(C=[OH+])=[CH:2][C@H:1]1[S-] ([1,2] hydrogen shift): broken C2–H3; formed C1–H3; barrier 47.6 ± 0.6 kcal/mol   ΔE = 44.0 ± 2.1 kcal/mol

S=C1C/C(=C/[OH:3])[CH:2]1[CH3:1] → S=C1CC(C=[O:3])=[CH:2]1.[CH4:1] (loss of methane): broken C1–C2, O3–H4; formed C1–H4; barrier 69.2 ± 0.6 kcal/mol   ΔE = 11.9 ± 0.6 kcal/mol

CC1[C:1](=[S:2])C/[C:3]1=[CH:4]/O → C[C@@H]1[C@@:1]2([SH:2])C[C@@:3]12[C:4]O (rearrangement): broken C4–H5; formed C1–C3, S2–H5; barrier 70.9 ± 0.6 kcal/mol   ΔE = 61.9 ± 0.6 kcal/mol

CC1C(=S)C/[C:1]1=C/[OH:2] → C[C@@H]1C(=S)C[C@@H:1]1C=[O:2] (rearrangement): broken O2–H3; formed C1–H3; barrier 75.1 ± 0.7 kcal/mol   ΔE = -9.5 ± 0.6 kcal/mol


C/C([NH2:1])=[N:2]\CO.C[C@@H]1[C@@H]2[S:3][C@H:4]12 → CC(=[NH:1])[N:2](CO)[C@@H:4]1[C@H](C)[C@@H]1[SH:3] (two become one): broken N1–H5, S3–C4; formed N2–C4, H5–S3; barrier 37.9 ± 0.8 kcal/mol   ΔE = -35.9 ± 0.8 kcal/mol